Computed reactions, easiest found (electronic energies, gas phase; relative to separate molecules; ±0.04 eV)

reaction, reaction energy, barrier (eV)
COC#CC=N.C[C@H]1[C@H]2S[C@@]12O>>COC#C[C@@H](N)O[C@@]12S[C@@H]1[C@@H]2C  -0.63  1.11